Calculated barriers (gas phase, no zero-point energy; closed-shell steps only; from a machine-learned potential, ±0.6 kcal/mol)

**CC/C(N)=C(\N)CC**

| product | barrier (kcal/mol) |
|---|---|
| C/C=C(/N)C(=N)CC.[H][H] | 66 |
| CCC(=N)C(N)CC | 67 |
| C.C=C(N)C(=N)CC | 69 |
| C[CH-]/C([NH3+])=C(\N)CC | 76 |

---

**CN(CC=O)C1=C(CO)CC1**

| product | barrier (kcal/mol) |
|---|---|
| C=C(CO)C(=C)N(C)CC=O | 36 |
| C=COC1(CO)CC/C1=N\C | 50 |